Loss of hydrogen, calculated (gas phase, electronic energies; products apart, ions in contact; closed-shell steps only; ±0.3 kcal/mol)

reaction energy, barrier in kcal/mol
- CC/C=C\P → C/C=C\C=P.[H][H]: 29.7, 58.0
- FC(F)/C=C\P → FC(F)=CC=P.[H][H]: 32.6, 59.4
- P/C=C/S → P=CC=S.[H][H]: 30.8, 60.9
- [NH+]#CC[SiH3] → [H][H].[NH+]#CC=[SiH2]: 39.6, 62.1
- FC/C=C/P → F/C=C/C=P.[H][H]: 30.6, 74.4
- CCC#[NH+] → C=CC#[NH+].[H][H]: 39.8, 82.1